Calculated reactions (gas phase, electronic energies; products apart; closed-shell steps only; machine-learned potential)

CON[C:1]1([F:2])CCOB[CH2:3]1>>CON[C:1]1=[CH:3]BOCC1.[FH:2]
broken C1–F2, C3–H4; formed F2–H4
energy change 13 ± 1 kcal/mol, activation energy 38 ± 1 kcal/mol

CO[NH:1][C:2]1([F:3])CBOCC1>>CO/[N:1]=[C:2]1\CBOCC1.[FH:3]
broken N1–H4, C2–F3; formed F3–H4
energy change 5 ± 1 kcal/mol, activation energy 40 ± 1 kcal/mol

CO[NH:1][C:2]1(F)CCOB[CH2:3]1>>CO[NH2:1].F[C:2]1=[CH:3]BOCC1
broken N1–C2, C3–H4; formed N1–H4
energy change 24 ± 1 kcal/mol, activation energy 61 ± 1 kcal/mol

FC1([NH:3][O:2][CH3:1])CBOCC1>>FC1([NH2:3])CBOCC1.[CH2:1]=[O:2]
broken C1–H4, O2–N3; formed N3–H4
energy change -25 ± 1 kcal/mol, activation energy 65 ± 2 kcal/mol

CO[NH:1][C:2]1(F)CCOB[CH2:3]1>>CO/[N:1]=[C:2](/F)CCOB[CH3:3]
broken N1–H4, C2–C3; formed C3–H4
energy change 12 ± 1 kcal/mol, activation energy 105 ± 1 kcal/mol

* * *

C[C@H]1C[C@@H]2C[NH:1][C@H:2]1[NH:3]2>>C[C@H]1C[C@H](C[NH2:1])[N:3]=[CH:2]1
broken N1–C2, N3–H4; formed N1–H4
energy change -1 ± 1 kcal/mol, activation energy 64 ± 1 kcal/mol

C[C@H]1[CH2:1][C@@H:2]2C[NH:3][C@H:4]1[NH:5]2>>CC([CH3:1])/[CH:4]=[N:3]/C[CH:2]=[NH:5]
broken C1–C2, N3–H6, C4–N5; formed C1–H6
energy change 14 ± 1 kcal/mol, activation energy 88 ± 1 kcal/mol